Lowest calculated barriers found (electronic energies, gas phase; reactants and products apart; ±0.03 eV)

**C#N.CS(=O)(=O)OCCCl**
* CS(=O)(O)(C#N)OCCCl, activation energy 2.32 eV; energy change 2.11 eV
* C=S(=O)(OC=N)OCCCl, activation energy 2.49 eV; energy change 1.96 eV
**CCOS(C)(=O)=O.F**
* CCF.CS(=O)(=O)O, activation energy 2.16 eV; energy change 0.13 eV
* CCOS(=O)O.CF, activation energy 3.48 eV; energy change 0.81 eV
**CC(C#N)OS(C)(=O)=O.S**
* CC(C#N)OS(C)(=O)(O)S, activation energy 1.84 eV; energy change 1.74 eV
* CC([C]NS)OS(C)(=O)=O, activation energy 2.51 eV; energy change 1.68 eV
**CC(CCl)OS(C)(=O)=O.S**
* CC(CCl)OS(C)(=O)(O)S, activation energy 1.89 eV; energy change 1.86 eV
* CC(O)CCl.CS(=O)(=O)S, activation energy 2.67 eV; energy change 0.40 eV
* CC(O)CCl.CS(=O)OS, activation energy 3.21 eV; energy change 1.36 eV
**BO.CC(OS(C)(=O)=O)c1cccs1**
* C[C@H](OS(C)(=O)=O)[C@]1(BO)C=CCS1, activation energy 1.72 eV; energy change -0.70 eV
* CC(O[SH](C)(=O)OBO)c1cccs1, activation energy 1.75 eV; energy change 0.16 eV
* BOS(C)(=O)(O)OC(C)c1cccs1, activation energy 1.77 eV; energy change 1.70 eV
**BO.CCCOS(C)(=O)=O**
* CCCO[SH](C)(=O)OBO, activation energy 1.82 eV; energy change 0.27 eV
* BOC.CCCOS(=O)O, activation energy 3.62 eV; energy change 0.74 eV